Easiest reactions found, calculated (electronic energies, gas phase; products apart)

S=C1BNC2=C1CCO2
1. N=C1OCC/C1=C1/BS1; Ea = 180 ± 3 kJ/mol, reaction energy +92 ± 3 kJ/mol
2. SC1=[BH-][NH+]=C2OCC=C12; Ea = 227 ± 3 kJ/mol, reaction energy +51 ± 3 kJ/mol
3. [SH+]=C1[BH-]=NC2=C1CCO2; Ea = 354 ± 3 kJ/mol, reaction energy +53 ± 3 kJ/mol
4. S=C1BN=C2OCCC12; Ea = 371 ± 3 kJ/mol, reaction energy +46 ± 3 kJ/mol
5. SC1=C2C[C@@H]3O[C@]23NB1; Ea = 406 ± 3 kJ/mol, reaction energy +175 ± 3 kJ/mol

C=C1/C(=C/SBr)C1C
1. C=[C-]C1=C[S+](Br)C1C; Ea = 151 ± 3 kJ/mol, reaction energy +29 ± 2 kJ/mol
2. C=C1[C@@H](C)[C@@]1(Br)C=S; Ea = 180 ± 9 kJ/mol, reaction energy -24 ± 2 kJ/mol
3. Br.C=C1C(C)=C1C=S; Ea = 189 ± 3 kJ/mol, reaction energy +88 ± 2 kJ/mol
4. C#C/C(=C/SBr)CC; Ea = 283 ± 9 kJ/mol, reaction energy -58 ± 2 kJ/mol

C[C@@H]1O[C@H]1N(C)C#N
1. C/N=C/C(C)OC#N; Ea = 202 ± 2 kJ/mol, reaction energy -16 ± 2 kJ/mol
2. CN=C=NC(C)C=O; Ea = 233 ± 2 kJ/mol, reaction energy -49 ± 2 kJ/mol
3. C=CC(O)N(C)C#N; Ea = 266 ± 2 kJ/mol, reaction energy -39 ± 2 kJ/mol
4. CCC(=O)N(C)C#N; Ea = 272 ± 9 kJ/mol, reaction energy -154 ± 2 kJ/mol
5. COC(C)/C=N/C#N; Ea = 317 ± 2 kJ/mol, reaction energy -25 ± 2 kJ/mol

C[C@@H](ON)[C@](C)(Cl)ON
1. C=C(ON)C(C)ON.Cl; Ea = 146 ± 3 kJ/mol, reaction energy +92 ± 3 kJ/mol
2. C=CC(C)(Cl)ON.NO; Ea = 309 ± 3 kJ/mol, reaction energy +84 ± 3 kJ/mol